Calculated relative energies of isomers, kcal/mol (electronic energies, gas phase; best shapes found; from a machine-learned potential, ±0.7 kcal/mol)

| isomer | energy |
|---|---|
| CC#CCC(F)OC(C)=O | 0 |
| C=C1OC(C)=CCC(F)O1 | 7 |
| CC1=C=C[C@@H](F)O[C@@]1(C)O | 35 |
| CC1=C=C[C@@H](F)O[C@]1(C)O | 35 |

| isomer | energy |
|---|---|
| C1CN2CNC1C2 | 0 |
| CN1CCC=NC1 | 1 |
| C=NC1CCNC1 | 4 |
| NCN1CC=CC1 | 6 |

| isomer | energy |
|---|---|
| CC(Cl)OC(=S)C(C)C | 0 |
| CCCC(=S)OC(C)Cl | 1 |
| C[C@@H]1C[C@@]1(S)O[C@@H](C)Cl | 22 |

| isomer | energy |
|---|---|
| FCCc1ccc(C(F)(F)F)cc1 | 0 |
| F[C@@H]1C[C@]12C=C[C@@H](C(F)(F)F)C=C2 | 40 |
| FCCC1=C=CC(C(F)(F)F)=CC1 | 75 |

| isomer | energy |
|---|---|
| C=NC1C=CCN(C)C1 | 0 |
| C=C/C=C\NC/C=N/C | 7 |
| CN1CC=C[C@@H]2NC[C@@H]21 | 7 |

| isomer | energy |
|---|---|
| O=CNOC(=O)CC(=O)O | 0 |
| O=C(O)CC(=O)O/N=C/O | 5 |
| O=C(C=C(O)O)O/N=C/O | 12 |
| O=C(O)/C=C(\O)O/N=C/O | 13 |